Calculated reactions, lowest barriers found (gas phase, no zero-point energy; reactants and products apart; closed-shell steps only; from a machine-learned potential)

COCBr.[SiH4]

| product | reaction energy (kcal/mol) | barrier (kcal/mol) | kind |
|---|---|---|---|
| COC.[SiH3]Br | -29.7 ± 0.3 | 55.0 ± 0.4 |  |
| C.[SiH3]OCBr | -40.5 ± 0.4 | 70.9 ± 0.4 |  |
| CBr.CO[SiH3] | -34.7 ± 0.3 | 74.5 ± 0.4 |  |
| COC([SiH3])Br.[H][H] | 7.6 ± 0.3 | 78.6 ± 0.3 |  |
| [H][H].[SiH3]COCBr | 15.1 ± 0.3 | 82.8 ± 0.3 |  |

COCS(C)(=O)=O.[SiH4]

| product | reaction energy (kcal/mol) | barrier (kcal/mol) | kind |
|---|---|---|---|
| COC[SH](C)(=O)O[SiH3] | 29.8 ± 0.6 | 43.1 ± 0.6 | addition |
| C.CS(=O)(=O)CO[SiH3] | -42.4 ± 0.6 | 67.3 ± 0.6 |  |
| COCS(C)=O.O[SiH3] | -22.9 ± 0.6 | 69.9 ± 0.6 |  |
| CO[SiH3].CS(C)(=O)=O | -39.2 ± 0.6 | 74.8 ± 0.6 |  |
| COCS(=O)(=O)C[SiH3].[H][H] | 4.8 ± 0.6 | 77.7 ± 0.6 |  |

COCCOC.[SiH4]

| product | reaction energy (kcal/mol) | barrier (kcal/mol) | kind |
|---|---|---|---|
| C.COCCO[SiH3] | -44.6 ± 0.5 | 66.8 ± 0.5 |  |
| CCOC.CO[SiH3] | -39.0 ± 0.5 | 66.9 ± 0.6 |  |
| COCCOC[SiH3].[H][H] | 8.3 ± 0.5 | 81.3 ± 0.5 |  |
| COCC([SiH3])OC.[H][H] | 9.1 ± 0.5 | 82.9 ± 0.5 |  |
| COCCO.C[SiH3] | -22.1 ± 0.5 | 83.5 ± 0.5 |  |

COCCN.[SiH4]

| product | reaction energy (kcal/mol) | barrier (kcal/mol) | kind |
|---|---|---|---|
| COCCN[SiH3].[H][H] | -6.6 ± 0.4 | 42.6 ± 0.4 |  |
| C.NCCO[SiH3] | -42.5 ± 0.4 | 69.5 ± 0.5 |  |
| COCC(N)[SiH3].[H][H] | 8.0 ± 0.4 | 82.7 ± 0.4 |  |

COCc1ccco1.[SiH4]

| product | reaction energy (kcal/mol) | barrier (kcal/mol) | kind |
|---|---|---|---|
| COCC1([SiH3])C=CCO1 | -6.3 ± 0.6 | 38.7 ± 0.6 | addition |
| COC[C@@H]1C=C[C@@H]([SiH3])O1 | -5.5 ± 0.6 | 39.0 ± 0.6 | addition |
| C.[SiH3]OCc1ccco1 | -42.5 ± 0.6 | 67.3 ± 0.7 |  |
| COC([SiH3])c1ccco1.[H][H] | 8.2 ± 0.6 | 80.0 ± 0.7 |  |

CN(C)C.COCSC

| product | reaction energy (kcal/mol) | barrier (kcal/mol) | kind |
|---|---|---|---|
| CCN(C)C.CSCO | -10.7 ± 0.6 | 98.9 ± 2.1 |  |